Computed reactions, easiest found (gas phase, no zero-point energy; reactants and products apart; closed-shell steps only; from a machine-learned potential)

reaction, barrier, reaction energy (kJ/mol)
CC(=S)/C=N/[C@]1(C)C[C@H]1C>>C=C(/N=C/C(C)=S)C(C)C,269 ± 9,-28 ± 3
CC(=S)/C=N/[C@]1(C)C[C@H]1C>>C=CCC(C)/N=C/C(C)=S,290 ± 9,-12 ± 3
CC(=S)/C=N/[C@]1(C)C[C@H]1C>>C=C1CC1C.CC(=S)C=N,442 ± 3,+151 ± 3
CC(=N)C=C=O.ClC[C@@]12C[C@@H]1C2>>C=C(CCl)C[C@H]1C(=O)[C@@H]1C(C)=N,104 ± 4,-111 ± 4
CC(=N)C=C=O.ClC[C@@]12C[C@@H]1C2>>CC(=N)CC(=O)[C@H]1[C@@H]2C[C@@]21CCl,249 ± 4,-114 ± 4
C=C=CC(C)(O)OC(=C)C>>C=C=CC(C)=O.CC(C)=O,115 ± 2,-36 ± 2
C=C=CC(C)(O)OC(=C)C>>C=C(/C=C(\C)O)CC(C)=O,119 ± 2,-130 ± 2
C=C=CC(C)(O)OC(=C)C>>C=C=CC(=C)O.CC(C)=O,169 ± 2,+12 ± 2
C=C=CC(C)(O)OC(=C)C>>C=C(C)O.C=C=CC(C)=O,171 ± 2,+11 ± 2
C=C=CC(C)(O)OC(=C)C>>C#CC.C=C(C)OC(C)=O,181 ± 2,-5 ± 2
C=C=CC(C)(O)OC(=C)C>>C=C=C=C(C)O.CC(C)=O,207 ± 2,+46 ± 2
C=C=CC(C)(O)OC(=C)C>>C=C(C)O.C=C=C=C(C)O,272 ± 2,+92 ± 2